Computed reactant, transition state and product (electronic energies, gas phase; from a machine-learned potential, ±0.8 kcal/mol)

COC(Cc1cccs1)OC → COC(Cc1cc[c-][sH+]1)OC ([1,2] hydrogen shift)

Reactant (Å):
C -0.052 -0.512 -0.887
O 1.286 -0.184 -1.020
C 2.119 -1.319 -1.170
O -0.513 -1.035 -2.115
C -1.606 -1.914 -1.968
C -0.802 0.759 -0.521
C -0.481 1.244 0.858
C 0.630 1.915 1.288
C 0.619 2.175 2.686
C -0.501 1.690 3.298
S -1.541 0.924 2.174
H -0.180 -1.280 -0.107
H 1.923 -1.828 -2.113
H 3.143 -0.962 -1.152
H 1.967 -2.018 -0.343
H -1.344 -2.766 -1.333
H -1.859 -2.272 -2.960
H -2.481 -1.415 -1.541
H -1.871 0.569 -0.613
H -0.535 1.512 -1.263
H 1.429 2.200 0.619
H 1.403 2.698 3.211
H -0.771 1.748 4.339

Transition state (Å), 89.0 kcal/mol above it:
C -0.080 -0.427 -0.894
O 1.265 -0.131 -1.016
C 2.056 -1.266 -1.330
O -0.591 -0.748 -2.167
C -1.739 -1.566 -2.117
C -0.763 0.808 -0.322
C -0.364 1.078 1.096
C 0.807 1.595 1.574
C 0.887 1.706 2.992
C -0.142 1.245 3.799
S -1.339 0.653 2.461
H -0.222 -1.295 -0.227
H 1.767 -1.689 -2.291
H 3.085 -0.927 -1.374
H 1.958 -2.026 -0.550
H -1.537 -2.497 -1.578
H -2.006 -1.799 -3.144
H -2.584 -1.061 -1.641
H -1.842 0.677 -0.394
H -0.488 1.646 -0.964
H 1.596 1.914 0.905
H 1.760 2.133 3.470
H -1.502 1.904 3.076

Product (Å), at 82.6 kcal/mol:
C -0.072 -0.372 -0.888
O 1.272 -0.110 -1.077
C 2.014 -1.257 -1.459
O -0.655 -0.674 -2.134
C -1.816 -1.470 -2.028
C -0.690 0.884 -0.283
C -0.255 1.124 1.126
C 0.931 1.526 1.631
C 1.015 1.551 3.089
C -0.068 1.180 3.843
S -1.178 0.621 2.559
H -0.203 -1.237 -0.217
H 1.670 -1.641 -2.419
H 3.050 -0.946 -1.538
H 1.927 -2.040 -0.700
H -1.607 -2.402 -1.497
H -2.137 -1.698 -3.040
H -2.626 -0.947 -1.512
H -1.775 0.800 -0.341
H -0.391 1.718 -0.919
H 1.751 1.809 0.985
H 1.917 1.908 3.571
H -2.090 1.603 2.612

Bond lengths, start to saddle to product (Å; atoms in order): C10-H23 1.08, 1.67, 2.40; S11-H23 2.44, 1.40, 1.34